Calculated barriers (gas phase, no zero-point energy; ±0.03 eV)

From O/N=C(\CC(O)=[OH+])C1CC1
- O.O=C(O)CC#[N+]C1CC1: Ea = 0.91 eV  (loss of water)
- O=C(O)C/C(=[NH+]\O)C1CC1: Ea = 1.06 eV  ([1,5] hydrogen shift)
- C=CC/C(CC(O)=[OH+])=N/O: Ea = 2.54 eV
- O.O=C=C/C(=N\[OH2+])C1CC1: Ea = 3.60 eV  (loss of water)
- C/C(=N\[OH2+])C1CC1.O=C=O: Ea = 3.84 eV  (loss of carbon dioxide)